Isomers, calculated energies in kcal/mol (electronic energies, gas phase; best shapes found; machine-learned potential, ±0.6 kcal/mol)

| isomer | energy |
|---|---|
| CC1=C(C(=O)F)SNC1 | 0.0 |
| C[C@H]1C=N[C@@](O)(F)C1=S | 4.1 |
| CC(C=N)C(=S)C(=O)F | 8.5 |
| C[C@H]1C=N[C@@]1(S)C(=O)F | 17.6 |
| CC1[C-]2[S+]3NC1OC23F | 61.0 |